Computed reactions, easiest found (gas phase, electronic energies; relative to separate molecules; products apart, ions in contact; closed-shell steps only; machine-learned potential)

From COCCC(=O)O.[CH2-][S+](C)C
1. COCCC(=O)[O-].C[S+](C)C; barrier -11.2 ± 0.8 kcal/mol, energy change -23.3 ± 0.8 kcal/mol
2. COC/C=C(\[O-])O.C[S+](C)C; barrier 17.6 ± 0.8 kcal/mol, energy change +2.1 ± 0.8 kcal/mol

From O/N=C\CC(F)F
1. [O-]/[NH+]=C\CC(F)F; barrier 56.0 ± 0.5 kcal/mol, energy change +9.1 ± 0.5 kcal/mol
2. F.O/N=C\C=C\F; barrier 66.5 ± 0.5 kcal/mol, energy change +18.6 ± 0.5 kcal/mol
3. ON[C]CC(F)F; barrier 77.8 ± 0.5 kcal/mol, energy change +40.7 ± 0.5 kcal/mol
4. C#[N+][O-].CC(F)F; barrier 80.4 ± 0.5 kcal/mol, energy change +31.3 ± 0.5 kcal/mol
5. O=NCCC(F)F; barrier 82.2 ± 0.5 kcal/mol, energy change +15.8 ± 0.5 kcal/mol
6. C=CN=O.FCF; barrier 87.9 ± 0.6 kcal/mol, energy change +42.3 ± 0.5 kcal/mol
7. N=C(O)CC(F)F; barrier 89.2 ± 0.5 kcal/mol, energy change -40.4 ± 0.5 kcal/mol

From C#CCC(C)COC
1. C=C=C.C=CCOC; barrier 61.4 ± 0.4 kcal/mol, energy change +26.9 ± 0.3 kcal/mol
2. C#CCC(C)(C)OC; barrier 99.7 ± 0.3 kcal/mol, energy change -3.0 ± 0.3 kcal/mol

From CC(Cl)=C=S.O=B/C=C(/O)Cl
1. CC(Cl)(C=S)O/C(Cl)=C/B=O; barrier 51.6 ± 0.8 kcal/mol, energy change -13.4 ± 0.8 kcal/mol

From CC1=CC(=N)C1.NOC1(Cl)CC1
1. CC1(NOC2(Cl)CC2)CC(=N)C1; barrier 38.2 ± 0.8 kcal/mol, energy change -23.6 ± 0.8 kcal/mol
2. C=C(C)CC(=N)NOC1(Cl)CC1; barrier 59.0 ± 0.8 kcal/mol, energy change -32.8 ± 0.8 kcal/mol

From C=C[C@H]1CSN(O)[C@@]1(C)OC
1. C=C[C@@H](CS)[C@@](C)(N=O)OC; barrier 59.1 ± 0.8 kcal/mol, energy change +14.6 ± 0.8 kcal/mol
2. C=CC(CSNO)C(=C)OC; barrier 71.1 ± 0.8 kcal/mol, energy change +16.8 ± 0.8 kcal/mol
3. C=CC1CSN(O)C1=C.CO; barrier 74.6 ± 0.8 kcal/mol, energy change +26.4 ± 0.8 kcal/mol
4. CO[C@@]1(C)[C@H]2CCON1SC2; barrier 78.0 ± 0.8 kcal/mol, energy change -9.7 ± 0.8 kcal/mol
5. CC/C=C\CSN(O)C(C)=O; barrier 92.7 ± 0.8 kcal/mol, energy change -14.8 ± 0.8 kcal/mol